Easiest calculated reactions found for C=NCNC(C)=O, by partner (electronic energies, gas phase; reactants and products apart; ±0.7 kcal/mol)

| partner | products | barrier (kcal/mol) | reaction energy (kcal/mol) |
|---|---|---|---|
| nitrone | CC(=O)NCN1CON(C)C1 | 11.3 | -22.9 |
| vinyl alcohol | CC(=O)NCNCCC=O | 17.2 | -29.2 |
| methyl vinyl ether | COCCC/N=C/NC(C)=O | 33.3 | -30.2 |
| hydrazine | C=NCNC(C)(O)NN | 37.4 | -0.2 |
| methylamine | CNCNCNC(C)=O | 38.9 | -19.0 |
| methanol | C=NCN.COC(C)=O | 42.6 | -0.5 |